Computed reactions, easiest found (gas phase, no zero-point energy; reactants and products apart; closed-shell steps only; from a machine-learned potential)

Reactions of CC(C)(N)C(C)(N)C=N
  CC(=N)C=N.CC(C)N   Ea = 97.0 ± 0.6 kcal/mol, energy change 16.4 ± 0.6 kcal/mol
  C=N.CC(=N)C(C)(C)N   Ea = 101.8 ± 0.6 kcal/mol, energy change 21.3 ± 0.6 kcal/mol

Reactions of CSN(C)CF
  C=S.CNCF   Ea = 57.9 ± 0.4 kcal/mol, energy change 18.2 ± 0.4 kcal/mol
  C/N=C\F.CS   Ea = 66.5 ± 2.0 kcal/mol, energy change 7.8 ± 0.4 kcal/mol
  C=NCF.CS   Ea = 66.5 ± 2.0 kcal/mol, energy change 13.4 ± 0.4 kcal/mol
  C.C=[N+]([S-])CF   Ea = 67.7 ± 2.0 kcal/mol, energy change 24.4 ± 0.5 kcal/mol

Reactions of C=NCC(C)=S.CC(Cl)CCBr
  C=NC[C@@](C)(S)[C@H](CBr)[C@H](C)Cl   Ea = 65.2 ± 0.9 kcal/mol, energy change -15.0 ± 0.8 kcal/mol

Reactions of CN[C@@H](F)/C(=C\Br)[C@@H](C)N=O
  C/N=C/C(=C\Br)C(C)N=O.F   Ea = 37.7 ± 0.8 kcal/mol, energy change 6.4 ± 0.8 kcal/mol
  C[C@@H]1/C(=C/Br)[C@H](F)N(C)N1O   Ea = 41.2 ± 0.8 kcal/mol, energy change -4.2 ± 0.8 kcal/mol
  CN/C(F)=C1/[C@@H](C)NO[C@@H]1Br   Ea = 42.8 ± 0.8 kcal/mol, energy change -21.1 ± 0.8 kcal/mol
  CNC(F)C(=C\Br)/C(C)=N/O   Ea = 65.2 ± 0.8 kcal/mol, energy change -19.5 ± 0.8 kcal/mol

Reactions of O[C@@H]1C=C[C@H]2CN=C1C2
  C=N[C@]12CC=C[C@H]1[C@H]2O   Ea = 38.6 ± 0.6 kcal/mol, energy change -1.3 ± 0.6 kcal/mol
  C=C1N=CC=CCC1O   Ea = 72.4 ± 0.7 kcal/mol, energy change -17.3 ± 0.6 kcal/mol
  C1N=C2C[C@H]1C[C@H]1O[C@@H]21   Ea = 79.0 ± 0.7 kcal/mol, energy change 14.3 ± 0.6 kcal/mol

Reactions of N=C(Cl)C1C=NC1=O
  N=C(Cl)/C=C/N=C=O   Ea = 23.1 ± 0.6 kcal/mol, energy change -24.1 ± 0.6 kcal/mol
  Cl.N=C=C1C=NC1=O   Ea = 51.3 ± 0.6 kcal/mol, energy change 28.8 ± 0.6 kcal/mol
  N#CCl.O=C1C=CN1   Ea = 55.7 ± 0.6 kcal/mol, energy change 27.1 ± 0.6 kcal/mol
  N#C[C@@H]1C(O)=N[C@@H]1Cl   Ea = 61.2 ± 0.6 kcal/mol, energy change -6.4 ± 0.6 kcal/mol

Reactions of C#CC1=CCC=CC1N
  C#CC1=C(N)C[C@@H]2C[C@H]12   Ea = 64.5 ± 0.6 kcal/mol, energy change 3.2 ± 0.6 kcal/mol
  C#CC1=CCC[C@@H]2N[C@H]12   Ea = 80.7 ± 0.6 kcal/mol, energy change 15.2 ± 0.6 kcal/mol
  C#C/C=C/C/C=C\C=N   Ea = 105.5 ± 0.6 kcal/mol, energy change 18.8 ± 0.6 kcal/mol

Reactions of CCC(C(C)=O)C(O)(O)CC
  CCC(=O)C(CC)C(C)=O.O   Ea = 44.9 ± 0.5 kcal/mol, energy change 8.2 ± 0.4 kcal/mol
  C=C.CCC(O)(O)/C=C(/C)O   Ea = 64.8 ± 0.4 kcal/mol, energy change 34.4 ± 0.5 kcal/mol
  CC.CCC(C(C)=O)C(=O)O   Ea = 85.0 ± 0.5 kcal/mol, energy change 1.3 ± 0.4 kcal/mol
  C.CCC(=C=O)C(O)(O)CC   Ea = 94.0 ± 0.5 kcal/mol, energy change 27.2 ± 0.4 kcal/mol